Lowest calculated barriers found (gas phase, electronic energies; products apart, ions in contact; closed-shell steps only)

Start: CCCC(C)(OSNC)SCl

| product | barrier (kJ/mol) | reaction energy (kJ/mol) |
|---|---|---|
| CCC/C(C)=[S+]/Cl.CNS[O-] | 177 ± 9 | 168 ± 9 |
| C=C(CCC)OSNC.SCl | 203 ± 3 | 122 ± 3 |

Start: C=C(C)C(=O)NC#CN

| product | barrier (kJ/mol) | reaction energy (kJ/mol) |
|---|---|---|
| C=C(C)/C(O)=N\C#CN | 173 ± 3 | 36 ± 3 |
| C=C(C)/C(O)=[NH+]/[C-]=C=N | 178 ± 3 | 124 ± 3 |
| C=CC.NC#CN=C=O | 315 ± 3 | 90 ± 3 |

Start: C#CC#CC(O)=C=NC

| product | barrier (kJ/mol) | reaction energy (kJ/mol) |
|---|---|---|
| C#CC1=CC(=O)/C1=N/C | 326 ± 9 | -136 ± 3 |
| C=C=C=C1OC1=C=NC | 333 ± 3 | 135 ± 3 |
| CN=C=C1C#CC=C1O | 444 ± 3 | 106 ± 3 |